Computed reactions, easiest found (electronic energies, gas phase; reactants and products apart; closed-shell steps only; from a machine-learned potential)

# C=C1C(=S)C1(CC)CC=O
* CC[C@]12C[C@@H]3OCC1=C2S3, barrier 142 ± 3 kJ/mol   ΔE = 72 ± 3 kJ/mol
* CC[C@]12C[C@@H]3CC1=C2SO3, barrier 172 ± 3 kJ/mol   ΔE = 90 ± 3 kJ/mol
* C=C.CC1=C(CC=O)C1=S, barrier 219 ± 3 kJ/mol   ΔE = 64 ± 3 kJ/mol


# CC1(Cl)[SiH2]ONC(=O)S1
* CC1(Cl)[SiH2]ON=C(O)S1, barrier 190 ± 3 kJ/mol   ΔE = 35 ± 3 kJ/mol
* C[C@]1(Cl)SC(=O)N[Si@@H]1O, barrier 193 ± 3 kJ/mol   ΔE = -345 ± 3 kJ/mol
* C[C@H](Cl)[Si@H]1ONC(=O)S1, barrier 197 ± 3 kJ/mol   ΔE = -112 ± 3 kJ/mol
* CC1(Cl)[SiH-]O[NH2+]C(=O)S1, barrier 260 ± 3 kJ/mol   ΔE = 229 ± 3 kJ/mol
* CC(S)(Cl)[SiH2]ON=C=O, barrier 264 ± 3 kJ/mol   ΔE = 77 ± 3 kJ/mol
* C[C@]1(Cl)SC(=N)[OH+][Si@H]1[O-], barrier 327 ± 3 kJ/mol   ΔE = -92 ± 3 kJ/mol
* CC(Cl)([SiH]=O)SC(N)=O, barrier 335 ± 9 kJ/mol   ΔE = -103 ± 3 kJ/mol


# COC(C)/C=N/C(C)(F)F
* C/C=C/NC(C)(F)F.C=O, barrier 224 ± 3 kJ/mol   ΔE = 53 ± 3 kJ/mol
* C=C(F)/N=C/C(C)OC.F, barrier 240 ± 3 kJ/mol   ΔE = 97 ± 3 kJ/mol
* CO[C@H](C)[C@@H](F)/N=C(\C)F, barrier 249 ± 3 kJ/mol   ΔE = 16 ± 3 kJ/mol
* CO/C(C)=C/NC(C)(F)F, barrier 305 ± 3 kJ/mol   ΔE = 3 ± 3 kJ/mol


# C[C@H]1[C@H](F)C[C@H](Cl)[C@@]1(F)CO
* CC1=CC[C@H](Cl)[C@@]1(F)CO.F, barrier 255 ± 3 kJ/mol   ΔE = 44 ± 3 kJ/mol
* C[C@H]1C=C[C@H](Cl)[C@@]1(F)CO.F, barrier 266 ± 3 kJ/mol   ΔE = 62 ± 3 kJ/mol


# CC(CCO)N(N)C=O
* CC(CCOC=O)NN, barrier 212 ± 3 kJ/mol   ΔE = 23 ± 3 kJ/mol
* C=CCCO.N/N=C\O, barrier 262 ± 3 kJ/mol   ΔE = 127 ± 3 kJ/mol
* C=CCCO.N/N=C/O, barrier 263 ± 3 kJ/mol   ΔE = 142 ± 3 kJ/mol
* C/C=C/CO.N/N=C\O, barrier 264 ± 3 kJ/mol   ΔE = 123 ± 3 kJ/mol
* CCCCO.NN=C=O, barrier 292 ± 3 kJ/mol   ΔE = 89 ± 3 kJ/mol
* C=CC(C)N(N)C=O.O, barrier 314 ± 3 kJ/mol   ΔE = 55 ± 3 kJ/mol
* C=CCCO.NNC=O, barrier 358 ± 3 kJ/mol   ΔE = 93 ± 3 kJ/mol
* C=O.CC(C)N(N)C=O, barrier 387 ± 3 kJ/mol   ΔE = 75 ± 3 kJ/mol


# CCC(=N)NC.N=CCPCO
* CCC(=N)/N=C/CPCO.CN, barrier 234 ± 4 kJ/mol   ΔE = 25 ± 4 kJ/mol